Calculated relative energies of isomers, kcal/mol (gas phase, electronic energies; best shapes found; from a machine-learned potential, ±0.6 kcal/mol)

C[C@@H](CCCl)[Si@H](N)O < CC(CCCl)O[SiH2]N < CC(CCCl)[SiH2]ON
0, 15, 75

CC(=N)SCCC(C)C=N < C[C@@H](C=N)[C@H]1CS[C@]1(C)N < CC(=N)[C@H](CS)[C@@H](C)C=N
0, 1, 4

C1=N[C@@H]2CS[C@@H](C2)OC1 < C1=C[C@@H]2CS[C@H](CO1)N2 < SCC1=N[C@@H]2CO[C@@H]2C1 < C1=N[C@@H]2CS[C@H]2COC1 < SCC1C=COCC=N1
0, 3, 9, 17, 18

CC(=O)N(C)C < C=NC(C)(C)O < C=C(C)N(C)O < CN1OC1(C)C ≈ C=C(C)ONC
0, 15, 55, 57, 57

O=C[C@@H]1CN(S)C(=O)[C@H]1O < O=C1[C@@H](O)[C@@]2(CO2)CN1S < O=CC1(CN(S)[C]O)CO1
0, 22, 69

O/C=C\C1=CNC1 < C#CCN/C=C\O < [O-]/C=C/C1=C[NH2+]C1 < O[C@@H]1C[C@]23CN2[C@H]13 < O[C@@H]1C=C2CN[C@@H]21
0, 10, 28, 32, 37